[1,3] hydrogen shift, calculated (electronic energies, gas phase; closed-shell steps only; ±0.6 kcal/mol)

barrier in kcal/mol
N/C([O-])=N/CF | N=C([O-])NCF | 38.9
CC1NC(=N)OC(=S)O1 | CC1N=C(N)OC(=S)O1 | 47.2
CC(F)ON=C=C=C(O)F | CC(F)ON=C=CC(=O)F | 37.8
CC(N)C/C=N/CO | CC(N)/C=C\NCO | 71.0